[1,3] hydrogen shift, calculated barrier and reaction energy (gas phase, electronic energies; closed-shell steps only)

barrier, reaction energy in kJ/mol
- CC(=O)C(O)S(C)(=O)=O → CC(=O)C(O)=S(C)(=O)O: 259 ± 3, 175 ± 3
- CC(=O)NCC(=O)C(O)S(C)(=O)=O → CC(=O)NC/C(O)=C(\O)S(C)(=O)=O: 280 ± 4, 8 ± 4
- CC(=O)C(O)C1CC1 → C/C(O)=C(\O)C1CC1: 313 ± 1, 51 ± 1
- CC(=O)C(O)Br → C/C(O)=C(\O)Br: 301 ± 2, 59 ± 2
- NC(=O)C(Cl)CBr → N/C(O)=C(\Cl)CBr: 252 ± 2, 82 ± 2
- CC=C=C(O)CBr → C/C=C\C(=O)CBr: 207 ± 2, -98 ± 2
- C/C=N/C(/C=N/C)OCS → C/C=N/C(=C\NC)OCS: 283 ± 3, 6 ± 3
- CC1=CPCN(C)C1 → CC1C=PCN(C)C1: 347 ± 9, 4 ± 2
- CC(=O)C(O)P(C)C → C/C(O)=C(\O)P(C)C: 298 ± 2, 48 ± 2
- COCC(=O)C(O)S(C)=O → COC/C([O-])=C(/O)[S+](C)O: 221 ± 3, 78 ± 3
- O=C(CBr)C(O)CCl → O/C(=C/Br)C(O)CCl: 284 ± 2, 49 ± 2
- CC(=O)CC(=O)C(O)C#N → CC(=O)/C=C(\O)C(O)C#N: 282 ± 3, -4 ± 3
- O=C1CNCC1S → OC1=CNCC1S: 335 ± 2, 44 ± 2
- CC(=O)CC(=O)C(O)CCO → C/C(O)=C\C(=O)C(O)CCO: 253 ± 2, 29 ± 2
- C/N=N/C(C)(N)O → C=NNC(C)(N)O: 283 ± 2, -1 ± 2